Calculated start, saddle point and product (electronic energies, gas phase; ±0.6 kcal/mol)

N#CC(O)(C=O)CS → C=S.N=C=C(O)C=O

Reactant (Å):
C 0.43 -0.06 -0.23
O 1.41 -0.78 -0.90
C 0.05 1.16 -0.99
N -0.27 2.11 -1.56
C -0.81 -0.95 -0.05
C 0.97 0.40 1.13
O 2.10 0.11 1.45
S -2.22 -0.16 0.76
H 2.21 -0.72 -0.36
H -1.09 -1.34 -1.02
H -0.52 -1.79 0.58
H 0.30 0.98 1.77
H -2.50 0.69 -0.23

Transition state (Å), 51.1 kcal/mol above it:
C 0.68 0.14 -0.39
O 1.29 -0.75 -1.20
C -0.12 1.14 -0.88
N -1.08 1.83 -1.01
C -1.13 -0.97 0.30
C 1.32 0.35 0.93
O 2.26 -0.34 1.25
S -2.55 -0.11 0.44
H 2.04 -1.09 -0.68
H -0.94 -1.59 -0.57
H -0.62 -1.28 1.21
H 0.88 1.11 1.58
H -1.98 1.21 -0.63

Product (Å), at 41.3 kcal/mol:
C 1.04 0.45 -0.31
O 1.44 -0.74 -0.84
C -0.10 1.03 -0.68
N -1.09 1.64 -1.06
C -1.89 -1.74 0.29
C 1.88 1.04 0.71
O 2.90 0.46 1.05
S -3.02 -0.65 0.67
H 2.27 -0.93 -0.38
H -1.03 -1.51 -0.33
H -1.96 -2.76 0.65
H 1.56 1.99 1.15
H -1.95 1.38 -0.57

Changing bonds at start, saddle and product (Å; atoms numbered as listed): C1-C5 1.54, 2.23, 3.71; S8-H13 1.34, 1.79, 2.61; N4-H13 2.96, 1.16, 1.02